Loss of ethanol: 6 computed examples (gas phase, no zero-point energy; products apart; closed-shell steps only; machine-learned potential, ±2 kJ/mol)

(barrier, reaction energy; kJ/mol)
CCOC(C)(C)CS | C=C(C)CS.CCO | 282 | 76
N#CCC(=N)CCO | CCO.N#CCC#N | 433 | 60
CCCC(=N)CCO | CCCC#N.CCO | 433 | 33
CCO[C@@H]1PC[C@H]1C | CC1C=PC1.CCO | 230 | 71
CCO[C@@H]1PC[C@H]1C | CC1=CPC1.CCO | 317 | 67
CC(=N)CCO | CC#N.CCO | 433 | 36